Calculated reactions, lowest barriers found (gas phase, electronic energies; relative to separate molecules; products apart, ions in contact; closed-shell steps only; from a machine-learned potential)

NOC(=O)[C@@H](Cl)[C@H](N)C=O
* NO[C@@]1(O)OC=C(N)[C@@H]1Cl, Ea = 2.19 ± 0.03 eV; reaction energy 0.45 ± 0.03 eV
* Cl.N/C=C/C(=O)ON.[C-]#[O+], Ea = 2.60 ± 0.03 eV; reaction energy 0.22 ± 0.03 eV
* NOC(=O)[C@@H](Cl)[C@@H]1N[C@H]1O, Ea = 2.77 ± 0.03 eV; reaction energy 0.86 ± 0.03 eV
* N[C@H](C=O)[C@H](Cl)[C@@]1(O)NO1, Ea = 3.05 ± 0.03 eV; reaction energy 0.91 ± 0.03 eV
* NOC(=O)C(Cl)/C(N)=C\O, Ea = 3.21 ± 0.03 eV; reaction energy 0.38 ± 0.03 eV

C=CNC(C)F.O=C1NN=C1Cl
* C[C@@H](F)/N=C/C[C@]1(O)NN=C1Cl, Ea = 0.45 ± 0.04 eV; reaction energy -0.80 ± 0.04 eV
* C=CN([C@@H](C)F)[C@]1(O)NN=C1Cl, Ea = 1.52 ± 0.04 eV; reaction energy -0.24 ± 0.04 eV

O[C@@]12CC=C[C@@H](O1)S2
* O=C(O)C/C=C\C=S, Ea = 0.86 ± 0.02 eV; reaction energy -0.83 ± 0.03 eV
* O=C/C=C\CC(O)=S, Ea = 1.19 ± 0.03 eV; reaction energy -0.41 ± 0.03 eV
* O=C1CC=CC(O)S1, Ea = 2.06 ± 0.02 eV; reaction energy -0.78 ± 0.03 eV

CC=S.CON
* CO[NH2+]C(C)[S-], Ea = 0.28 ± 0.02 eV; reaction energy 0.07 ± 0.02 eV
* CCSCON, Ea = 1.92 ± 0.02 eV; reaction energy -0.99 ± 0.02 eV
* CSC(C)ON, Ea = 2.23 ± 0.02 eV; reaction energy -1.11 ± 0.02 eV
* CC(S)CON, Ea = 2.45 ± 0.02 eV; reaction energy -1.09 ± 0.02 eV

CNCC(=O)C(F)C=O
* CN1CC(=O)[C@@H](F)[C@@H]1O, Ea = 1.18 ± 0.03 eV; reaction energy -0.38 ± 0.03 eV
* CNC=C=O.O/C=C/F, Ea = 2.51 ± 0.03 eV; reaction energy 1.82 ± 0.03 eV
* C=C(O)C(F)C=O.C=N, Ea = 2.68 ± 0.03 eV; reaction energy 1.01 ± 0.03 eV
* CN/C=C1/O[C@@H](O)[C@@H]1F, Ea = 2.72 ± 0.03 eV; reaction energy 0.82 ± 0.03 eV
* CNCC(=O)/C(F)=C\O, Ea = 2.76 ± 0.03 eV; reaction energy -0.13 ± 0.03 eV
* CNCC(=O)C=C=O.F, Ea = 3.53 ± 0.03 eV; reaction energy 0.00 ± 0.03 eV

CCC1=CC(F)O1
* CCC(=O)/C=C/F, Ea = 0.96 ± 0.02 eV; reaction energy -0.95 ± 0.02 eV
* C#CCC.O=CF, Ea = 2.60 ± 0.02 eV; reaction energy 0.30 ± 0.02 eV
* CCC1(F)C=CO1, Ea = 3.04 ± 0.02 eV; reaction energy 0.05 ± 0.02 eV
* CCC1=[O+][C-](F)C1, Ea = 3.12 ± 0.02 eV; reaction energy 1.88 ± 0.02 eV
* C/C=C1/C=CO1.F, Ea = 3.24 ± 0.02 eV; reaction energy 0.84 ± 0.02 eV

C[C@@H](N)[C@@](C)(CN)SS
* CC(N)C(C)(CN)[SH]=S, Ea = 1.94 ± 0.03 eV; reaction energy 0.86 ± 0.03 eV
* C/C(N)=C(/C)CN.SS, Ea = 2.73 ± 0.03 eV; reaction energy 0.94 ± 0.03 eV
* C=C(CN)C(C)N.SS, Ea = 2.97 ± 0.03 eV; reaction energy 1.17 ± 0.03 eV
* C[C@@H](N)[C@@H](CN)CSS, Ea = 3.60 ± 0.03 eV; reaction energy 0.16 ± 0.03 eV
* CC(CN)SS.CC=N, Ea = 4.47 ± 0.03 eV; reaction energy 0.82 ± 0.03 eV

C=NS/C(O)=N/C(=C)C
* C=NSC(=O)N=C(C)C, Ea = 0.85 ± 0.03 eV; reaction energy -0.68 ± 0.03 eV
* C=C(C)/N=C([O-])/[S+]=N\C, Ea = 1.90 ± 0.03 eV; reaction energy 1.20 ± 0.03 eV
* C=NSC1(O)CC(C)=N1, Ea = 2.16 ± 0.03 eV; reaction energy 0.29 ± 0.03 eV
* C.C=C=NC(=O)SN=C, Ea = 2.88 ± 0.03 eV; reaction energy 0.86 ± 0.03 eV

C[C@@](N)(Br)[C@H](Br)N(F)CO
* CC(=[NH2+])C(Br)N(F)CO.[Br-], Ea = 0.87 ± 0.03 eV; reaction energy 0.30 ± 0.03 eV
* CC(N)(Br)/C(Br)=N/CO.F, Ea = 2.18 ± 0.03 eV; reaction energy -1.67 ± 0.03 eV
* C[C@@](N)(Br)[C@H](Br)/N=C\O.F, Ea = 2.33 ± 0.04 eV; reaction energy -1.98 ± 0.03 eV
* C=O.C[C@@](N)(Br)[C@H](Br)NF, Ea = 2.34 ± 0.03 eV; reaction energy 0.90 ± 0.03 eV
* CC(N)(Br)/C(Br)=N\CO.F, Ea = 2.78 ± 0.03 eV; reaction energy -1.12 ± 0.03 eV

C=C(OC)C(F)CCl
* C=C(/C=C/Cl)OC.F, Ea = 2.86 ± 0.02 eV; reaction energy 0.42 ± 0.02 eV
* C=C(F)C(=C)OC.Cl, Ea = 2.87 ± 0.02 eV; reaction energy 0.63 ± 0.02 eV
* C=C(/C=C\Cl)OC.F, Ea = 2.97 ± 0.02 eV; reaction energy 0.57 ± 0.02 eV
* CCC(=O)C(F)CCl, Ea = 3.43 ± 0.09 eV; reaction energy -0.91 ± 0.02 eV
* C=C(CC(F)Cl)OC, Ea = 3.65 ± 0.02 eV; reaction energy -0.05 ± 0.02 eV
* F[C@@H](CCl)[C@H]1CCO1, Ea = 3.65 ± 0.09 eV; reaction energy 0.17 ± 0.02 eV
* C#CC(F)CCl.CO, Ea = 3.68 ± 0.02 eV; reaction energy 1.65 ± 0.02 eV
* C=C=C(F)CCl.CO, Ea = 3.76 ± 0.03 eV; reaction energy 1.64 ± 0.02 eV

C=NNCCF.C[C@@H]1[C@H](Cl)N1O
* C[C@@H]1[C@H](Cl)N1OCNNCCF, Ea = 1.99 ± 0.04 eV; reaction energy -0.37 ± 0.04 eV
* C[C@@H]([N-]O)[C@H](Cl)C/N=[NH+]\CCF, Ea = 2.07 ± 0.09 eV; reaction energy 0.42 ± 0.09 eV
* C=NNCC[N+]1(O)C(C)C1Cl.[F-], Ea = 2.87 ± 0.04 eV; reaction energy 0.60 ± 0.04 eV

CC#CC(SC)C(=O)F
* C=S.CC=C=CC(=O)F, Ea = 1.83 ± 0.03 eV; reaction energy 0.99 ± 0.03 eV
* C=S.CC#C/C=C(/O)F, Ea = 2.30 ± 0.03 eV; reaction energy 1.88 ± 0.03 eV
* CSC(C)=C=CC(=O)F, Ea = 2.30 ± 0.09 eV; reaction energy -0.17 ± 0.03 eV
* CC#C[C]SC.O=CF, Ea = 2.93 ± 0.03 eV; reaction energy 2.57 ± 0.03 eV
* C=C=C1[C@@H](SC)[C@@]1(O)F, Ea = 3.02 ± 0.03 eV; reaction energy 1.87 ± 0.03 eV
* CC#C/C(SC)=C(/O)F, Ea = 3.20 ± 0.03 eV; reaction energy 0.57 ± 0.03 eV
* CSc1cc(C)oc1F, Ea = 3.38 ± 0.03 eV; reaction energy -0.60 ± 0.03 eV
* C=C=C=CSC.O=CF, Ea = 3.63 ± 0.03 eV; reaction energy 1.41 ± 0.03 eV